Isomers, calculated energies in kcal/mol (gas phase, no zero-point energy; best shapes found; ±0.6 kcal/mol)

isomer,energy
C=NCC1(CF)CCC=C1C,0.0
C=C[C@]1(C)[C@@H](N=C)[C@@]1(C)CF,23.5
C=C=C(C)C(C)(CF)CN=C,29.4

---

isomer,energy
O=C(S)C/C(Cl)=C\Cl,0.0
O=CC(Cl)CC(=S)Cl,4.0
SC1(Cl)CC(Cl)=CO1,9.2
O/C=C(/Cl)CC(=S)Cl,11.4

---

isomer,energy
C=NCCC(=N)S,0.0
CN1CCC(=S)N1,1.8
CN1CCC(S)=N1,3.6
CN1CC=C(S)N1,18.4
C[NH+]1CCC([S-])=N1,18.9

---

isomer,energy
CN(N)CCC(N)=O,0.0
CN(N)C/C=C(\N)O,22.4
CN(N)C/C=C(\[NH3+])[O-],40.7